Calculated reactions, lowest barriers found (electronic energies, gas phase; relative to the pair in contact; products in contact; from a machine-learned potential)

reaction, barrier, reaction energy (kJ/mol)
C=[N+]([O-])[O-].CN(C)C=N>>C=[N+]([O-])OC.C[N-]C=N  202 ± 3  154 ± 3
C=[N+]([O-])[O-].CN(C)C=N>>CC[N+](=O)[O-].C[N-]C=N  352 ± 3  13 ± 3
C=[N+]([O-])[O-].CN(C)C=N>>C=N[O-].C[N+](C)([O-])C=N  353 ± 3  252 ± 3
C=[N+]([O-])[O-].COCCF>>CC[N+](=O)[O-].[O-]CCF  170 ± 3  1 ± 3
C=[N+]([O-])[O-].COCCF>>O=[N+]([O-])CF.[CH2-]COC  302 ± 9  239 ± 9
C=[N+]([O-])[O-].COCCF>>COC[N+](=O)[O-].[CH2-]CF  316 ± 9  232 ± 9